Loss of methanethiol, calculated reaction energy and barrier (electronic energies, gas phase; products apart; closed-shell steps only)

(reaction energy, barrier; kJ/mol)
C/N=N/PC(C)(S)SC | C/N=N/PC(C)=S.CS | 81 ± 3 | 177 ± 3
C=CC(C)(C)C(O)SC | C=CC(C)(C)C=O.CS | 57 ± 3 | 198 ± 3
CCC#CC(N)SC | CCC#CC=N.CS | 72 ± 2 | 198 ± 2
CSC(O)/N=C(\C)CCBr | C/C(CCBr)=N\C=O.CS | 31 ± 3 | 200 ± 3
C[BH-]1N=CO[S+]1C | C/B=N/C=O.CS | -26 ± 2 | 201 ± 2
CCN(CO)N(CCl)SC | CCN(CO)/N=C/Cl.CS | 39 ± 3 | 231 ± 9